Loss of hydrogen, calculated (electronic energies, gas phase; products apart; closed-shell steps only; from a machine-learned potential, ±2 kJ/mol)

(barrier, reaction energy; kJ/mol)
N/C(Br)=C/C[SiH3] | N=C(Br)/C=C/[SiH3].[H][H] | 361 | 113
NCC(O)(CO)CO | N=CC(O)(CO)CO.[H][H] | 438 | 141
C[C@H](Cl)[C@H](O)N(C)C | CC(Cl)C(=O)N(C)C.[H][H] | 325 | 38
C/N=N/CCNC | C=N/N=C/CNC.[H][H] | 365 | 120
C[SiH2]CC(N)O | C[Si@H]1C[C@@H](O)N1.[H][H] | 280 | 64
NCC(O)(CO)CO | NCC(O)(C=O)CO.[H][H] | 397 | 113
CCC(O)(F)CN([SiH3])C[SiH3] | CCC1(F)CN(C[SiH3])[SiH2]O1.[H][H] | 155 | -44
C=C1COC2([BH2-][SH+]2)C(=O)O1 | C=C1COC2(BS2)C(=O)O1.[H][H] | 120 | 65
OCPCCCl | ClCCP1CO1.[H][H] | 356 | 111
CC1=C[SiH2]C(N)S1 | CC1=C[Si@H]2N[C@H]2S1.[H][H] | 323 | 138
CC/C(S)=N/C(C)O | CCC(=S)/N=C(/C)O.[H][H] | 203 | 59
C/C(Br)=C(/N)[SiH3] | C=C(Br)C(N)=[SiH2].[H][H] | 289 | 240